Ring opening, calculated reaction energy (electronic energies, gas phase)

reaction energy in kJ/mol
N#CC(=O)C1(O)OC=C1O>>N#CC(=O)/C(O)=C(/O)C=O  -140 ± 3
C=NN(C)C1=NCS1>>C=NC(=S)N(C)N=C  -17 ± 2
C[C@@H]1C(=S)C(S)=N[C@@]12C=CO2>>CC1C(=S)C(S)=N/C1=C\C=O  -129 ± 3
CC1=CNC1(O)CP>>C/C(C=N)=C(\O)CP  -66 ± 2
COC1=C(C2CC=N2)CO1>>C=C/N=C/C1=C(OC)OC1  -64 ± 3
CC1(C)NC(=N)S1>>CC(C)=[NH+]C(=N)[S-]  53 ± 2
O=CC(=S)C1(CO)CNC1>>C=[NH+]C/C(CO)=C(/[S-])C=O  37 ± 3
CC1=CNC1(O)CP>>C/C(C=N)=C(/O)CP  -107 ± 2
CC1=C(C(Cl)=C=O)CC1>>C=C(C)C(=C)C(Cl)=C=O  -26 ± 3
C=CC1=C(C)CC1C>>C=C/C(=C\C)C(=C)C  -10 ± 1
CC1=C[C@@H](C)[C@@H]1N>>C/C=C\C(C)=C/N  -46 ± 2
OB(O)/C=C/C1CO1>>C=[O+]/C=C\C=[B-](O)O  140 ± 2